Calculated reactions, lowest barriers found (gas phase, no zero-point energy; products apart, ions in contact)

{
  "reactant": "CCC(Br)C#CCl",
  "reactions_kcal_mol": [
    {
      "product": "CCC=C=C(Cl)Br",
      "barrier": 49,
      "reaction_energy": -2,
      "error": 2,
      "type": "[1,3] shift of a group"
    },
    {
      "product": "Br.C/C=C\\C#CCl",
      "barrier": 51,
      "reaction_energy": 15,
      "error": 1,
      "type": "loss of hydrogen bromide"
    },
    {
      "product": "Br.C/C=C/C#CCl",
      "barrier": 51,
      "reaction_energy": 16,
      "error": 1,
      "type": "loss of hydrogen bromide"
    },
    {
      "product": "C=C.ClC=C=CBr",
      "barrier": 59,
      "reaction_energy": 25,
      "error": 1,
      "type": "loss of ethylene"
    },
    {
      "product": "CC(Br)CC#CCl",
      "barrier": 68,
      "reaction_energy": -3,
      "error": 1
    },
    {
      "product": "Cl[C@H]1CC[C@H]2[Br+][C-]12",
      "barrier": 70,
      "reaction_energy": 30,
      "error": 2
    }
  ]
}

* * *

{
  "reactant": "COCO[S+](C)/C=C\\C#N",
  "reactions_kcal_mol": [
    {
      "product": "C/[S+]=C/CC#N.COC=O",
      "barrier": 39,
      "reaction_energy": -24,
      "error": 1
    },
    {
      "product": "C=[S+]/C=C\\C#N.COCO",
      "barrier": 63,
      "reaction_energy": 11,
      "error": 1
    },
    {
      "product": "C=O.CO[S+](C)/C=C\\C#N",
      "barrier": 64,
      "reaction_energy": 7,
      "error": 1,
      "type": "loss of formaldehyde"
    }
  ]
}

* * *

{
  "reactant": "CC(Cl)/C(=C/CO)CC=O",
  "reactions_kcal_mol": [
    {
      "product": "CC(Cl)C(/C=C\\O)=C/CO",
      "barrier": 49,
      "reaction_energy": 8,
      "error": 1
    },
    {
      "product": "C=C/C(=C/CO)CC=O.Cl",
      "barrier": 52,
      "reaction_energy": 18,
      "error": 1,
      "type": "loss of hydrogen chloride"
    },
    {
      "product": "C=C/C(=C/C=O)C(C)Cl.O",
      "barrier": 56,
      "reaction_energy": 11,
      "error": 1,
      "type": "loss of water"
    },
    {
      "product": "C=C(/C=C\\O)C(C)Cl.C=O",
      "barrier": 66,
      "reaction_energy": 27,
      "error": 1,
      "type": "loss of formaldehyde"
    },
    {
      "product": "C[C@H](Cl)[C@@H]1C=CO[C@H]1CO",
      "barrier": 67,
      "reaction_energy": -4,
      "error": 1
    },
    {
      "product": "C/C(=C\\COC=O)C(C)Cl",
      "barrier": 73,
      "reaction_energy": -12,
      "error": 1
    },
    {
      "product": "C/C(Cl)=C1/CCOC1CO",
      "barrier": 77,
      "reaction_energy": -2,
      "error": 2
    },
    {
      "product": "C=C(CC=O)C(C)Cl.C=O",
      "barrier": 90,
      "reaction_energy": 20,
      "error": 1,
      "type": "loss of formaldehyde"
    }
  ]
}

* * *

{
  "reactant": "C/C=C1\\COC1(C)O",
  "reactions_kcal_mol": [
    {
      "product": "C/C=C(\\CO)C(C)=O",
      "barrier": 40,
      "reaction_energy": -17,
      "error": 1
    },
    {
      "product": "C=C(O)/C(=C/C)CO",
      "barrier": 53,
      "reaction_energy": -4,
      "error": 1
    },
    {
      "product": "C=C=CC.CC(=O)O",
      "barrier": 71,
      "reaction_energy": 0,
      "error": 1,
      "type": "retro-[2+2] cycloaddition"
    },
    {
      "product": "CC[C@]12CO[C@@]1(C)O2",
      "barrier": 74,
      "reaction_energy": 16,
      "error": 1
    }
  ]
}

* * *

{
  "reactant": "CON1C=C(O)C1NO",
  "reactions_kcal_mol": [
    {
      "product": "CO/N=C/C(O)=C/NO",
      "barrier": 15,
      "reaction_energy": -25,
      "error": 1,
      "type": "ring opening"
    },
    {
      "product": "CO/N=C/C(O)=C\\NO",
      "barrier": 18,
      "reaction_energy": -23,
      "error": 1,
      "type": "ring opening"
    },
    {
      "product": "C=O.ON[C@H]1N=C[C@@H]1O",
      "barrier": 32,
      "reaction_energy": -20,
      "error": 1,
      "type": "loss of formaldehyde"
    },
    {
      "product": "C=O.ON[C@H]1N=C[C@H]1O",
      "barrier": 33,
      "reaction_energy": -23,
      "error": 1,
      "type": "loss of formaldehyde"
    },
    {
      "product": "CO[C@]1(O)C=N[C@@H]1NO",
      "barrier": 38,
      "reaction_energy": -38,
      "error": 1,
      "type": "[1,3] shift of a group"
    },
    {
      "product": "CO.O=C1C=NC1NO",
      "barrier": 50,
      "reaction_energy": -28,
      "error": 1,
      "type": "loss of methanol"
    }
  ]
}

* * *

{
  "reactant": "O=C1CCO/C(=N\\O)O1",
  "reactions_kcal_mol": [
    {
      "product": "O=C1CCN(O)C(=O)O1",
      "barrier": 55,
      "reaction_energy": -22,
      "error": 2,
      "type": "[1,3] shift of a group"
    },
    {
      "product": "O=C=CCOC(=O)NO",
      "barrier": 66,
      "reaction_energy": 5,
      "error": 1
    },
    {
      "product": "O=C=CCO/C(O)=N\\O",
      "barrier": 68,
      "reaction_energy": 24,
      "error": 1
    },
    {
      "product": "O/N=C1\\OCC=C(O)O1",
      "barrier": 74,
      "reaction_energy": 21,
      "error": 1,
      "type": "[1,3] hydrogen shift"
    },
    {
      "product": "O=N[C@]12OCC[C@@]1(O)O2",
      "barrier": 91,
      "reaction_energy": 42,
      "error": 2
    }
  ]
}